Computed reactant, transition state and product (gas phase, electronic energies; ±0.6 kcal/mol)

NC1(C2=CC2)C=CC1 → C=C/C=C(/N)C1=CC1 (ring opening)

17
reactant, positions in Å
N 0.009 1.031 -1.502
C 0.332 0.295 -0.296
C -0.701 -0.737 -0.077
C -1.077 -1.916 0.296
C -2.187 -0.992 -0.142
C 1.761 -0.204 -0.218
C 2.040 0.451 0.915
C 0.676 1.096 1.033
H 0.640 1.813 -1.614
H -0.935 1.390 -1.449
H -0.843 -2.897 0.663
H -2.654 -1.143 -1.111
H -2.840 -0.552 0.607
H 2.310 -0.874 -0.864
H 2.915 0.493 1.548
H 0.087 0.827 1.910
H 0.652 2.177 0.889

17
transition state, 23.2 kcal/mol above the reactant
N -0.012 0.916 -1.732
C 0.355 0.232 -0.590
C -0.660 -0.682 -0.113
C -1.074 -1.788 0.425
C -2.154 -0.875 -0.099
C 1.757 0.000 -0.316
C 1.909 0.270 1.009
C 0.757 1.027 1.405
H 0.523 1.736 -1.958
H -1.001 1.005 -1.900
H -0.871 -2.696 0.957
H -2.672 -1.137 -1.018
H -2.752 -0.295 0.601
H 2.485 -0.275 -1.067
H 2.700 -0.074 1.664
H 0.291 0.907 2.379
H 0.604 1.990 0.942

17
product, -14.7 kcal/mol relative to the reactant
N 0.109 0.935 -2.086
C 0.305 0.430 -0.794
C -0.889 -0.142 -0.225
C -1.599 -0.708 0.703
C -2.293 -0.534 -0.618
C 1.538 0.388 -0.235
C 1.931 -0.165 1.050
C 1.199 -0.256 2.170
H 0.783 1.626 -2.371
H -0.836 1.227 -2.269
H -1.696 -1.063 1.711
H -2.436 -1.395 -1.264
H -3.058 0.231 -0.716
H 2.351 0.757 -0.851
H 2.957 -0.514 1.093
H 1.624 -0.690 3.062
H 0.195 0.132 2.229

Changing bonds at start, saddle and product (Å; atoms numbered as listed): C2-C8 1.59, 2.19, 3.17


C[C@@]1(OC[C@@H]2CS2)NCO1 → C=O.CC(=N)OCC1CS1 (retro-[2+2] cycloaddition)

21
reactant, positions in Å
C 0.145 0.581 -2.552
C 0.506 0.374 -1.105
O -0.645 0.017 -0.448
C -0.489 -0.282 0.934
C -1.853 -0.310 1.548
C -2.054 -1.090 2.789
S -2.846 -1.808 1.326
N 1.687 -0.458 -0.831
C 2.382 0.786 -0.488
O 1.157 1.523 -0.525
H 1.017 0.928 -3.104
H -0.643 1.326 -2.622
H -0.214 -0.353 -2.980
H 0.111 0.498 1.409
H 0.003 -1.247 1.058
H -2.420 0.605 1.444
H -1.209 -1.648 3.168
H -2.726 -0.696 3.537
H 2.042 -0.929 -1.651
H 3.094 1.138 -1.238
H 2.835 0.795 0.503

21
transition state, 35.5 kcal/mol above the reactant
C 1.839 0.405 -0.516
C 0.395 0.627 -0.783
O -0.505 0.162 0.036
C -0.130 -0.820 1.031
C -1.393 -1.232 1.717
C -1.883 -0.425 2.855
S -1.162 -2.022 3.326
N -0.022 1.545 -1.657
C 0.559 0.942 -2.969
O 0.553 -0.374 -2.750
H 2.061 -0.655 -0.466
H 2.085 0.878 0.439
H 2.427 0.854 -1.305
H 0.336 -1.661 0.522
H 0.566 -0.382 1.746
H -2.132 -1.699 1.080
H -1.304 0.442 3.144
H -2.950 -0.344 2.998
H -1.033 1.575 -1.686
H 1.549 1.419 -3.084
H -0.089 1.330 -3.773

21
product, +2.2 kcal/mol relative to the reactant
C 1.710 0.381 -0.486
C 0.297 0.853 -0.596
O -0.636 0.310 0.235
C -0.239 -0.678 1.189
C -1.484 -1.099 1.908
C -1.943 -0.291 3.056
S -1.224 -1.893 3.513
N -0.044 1.724 -1.453
C 1.018 0.398 -3.778
O 1.191 -0.758 -3.476
H 1.792 -0.653 -0.820
H 2.079 0.445 0.536
H 2.326 1.001 -1.128
H 0.222 -1.528 0.685
H 0.468 -0.264 1.909
H -2.244 -1.562 1.294
H -1.346 0.570 3.326
H -3.005 -0.197 3.227
H -1.045 1.900 -1.382
H 1.798 1.158 -3.631
H 0.077 0.748 -4.223

Changing bonds at start, saddle and product (Å; atoms numbered as listed): C2-O10 1.44, 2.21, 3.42; N8-C9 1.47, 1.56, 2.88